Calculated barriers (electronic energies, gas phase; relative to separate molecules; machine-learned potential)

reaction, barrier (kcal/mol)
C=C(N)/C=C(/C)C(=C=O)CC -> CCC1=C(C)C=C(N)CC1=O | 4.9 ± 0.8
C=C(N)/C=C(/C)C(=C=O)CC -> CCC1(C=O)CC(=N)C=C1C | 63.6 ± 2.2
COCC(Cl)SCF -> CO/C=C/SCF.Cl | 48.6 ± 0.6
COCC(Cl)SCF -> CO/C=C\SCF.Cl | 53.5 ± 0.6
COCC(Cl)SCF -> C=C(Cl)SCF.CO | 68.8 ± 0.6
COCC(Cl)SCF -> COCC=S.FCCl | 85.4 ± 2.1
COCC(Cl)SCF -> C.O=CC(Cl)SCF | 91.5 ± 2.1
NCC(O)CP.NNCCN=S -> NNCCNSNCC(O)CP | 28.6 ± 0.8